Calculated reaction energies (electronic energies, gas phase; products apart; ±3 kJ/mol)

C[CH2:4][CH2:3][O:2]C(C(Cl)C=O)=[CH2:1] → C[CH:4]=[CH2:3].O=CC(Cl)C([CH3:1])=[O:2] (loss of propene): broken O2–C3, C4–H5; formed C1–H5; ΔE 29 kJ/mol

CCCOC(=[CH2:1])[CH:2]([Cl:3])[CH:4]=[O:5] → CCCOC1=[CH:2][CH:4]([Cl:3])[O:5][CH2:1]1 (rearrangement): broken C2–Cl3; formed C1–O5, Cl3–C4; ΔE -21 kJ/mol

C=C(OCCC)[CH:1]([Cl:2])[CH:3]=O → C=C(OCCC)[CH:1]=[C:3]=O.[ClH:2] (loss of hydrogen chloride): broken C1–Cl2, C3–H4; formed Cl2–H4; ΔE 46 kJ/mol

CCCOC(=[CH2:1])[CH:2](Cl)[CH:3]=[O:4] → CCCOC1=[C:2](Cl)[CH2:3][O:4][CH2:1]1 (rearrangement): broken C2–H5; formed C1–O4, C3–H5; ΔE 22 kJ/mol

C=C(OCCC)[CH:1](Cl)C=[O:2] → C=C(OCCC)/[C:1](Cl)=C\[OH:2] ([1,3] hydrogen shift): broken C1–H3; formed O2–H3; ΔE 6 kJ/mol

CCCO[C:2](=[CH2:1])[CH:3](Cl)C=[O:4] → CCCO[C:2]#[CH:1].Cl/[CH:3]=C/[OH:4] (fragmentation): broken C1–H5, C2–C3; formed O4–H5; ΔE 244 kJ/mol

C=[C:1]1C(C)=N[C:2]1=O → C=[C:1]=C(C)N=[C:2]=O (ring opening): broken C1–C2; ΔE -3 kJ/mol

C=[C:1]1[C:2](=O)[N:3]=[C:4]1C → C=[C:1]=[C:2]=O.C[C:4]#[N:3] (retro-[2+2] cycloaddition): broken C1–C4, C2–N3; ΔE 107 kJ/mol

C=C1C(=O)[N:1]=C1[CH3:2] → C=C1C(=O)[NH:1]C1=[CH2:2] ([1,3] hydrogen shift): broken C2–H3; formed N1–H3; ΔE -17 kJ/mol